Lowest calculated barriers found (electronic energies, gas phase; products apart; closed-shell steps only; from a machine-learned potential)

reaction, reaction energy, barrier (kJ/mol)
C=C=C1N=CN(C)CS1>>C=C=C=N/C=N/C.C=S  218 ± 3  243 ± 3
C=C=C1N=CN(C)CS1>>C=C1C2=NC1N(C)CS2  177 ± 3  297 ± 3
C=C=C1N=CN(C)CS1>>C=C=C=NCN(C)C=S  69 ± 3  336 ± 3
C=C=C1N=CN(C)CS1>>C=C=C1[N-]C[N+](=C)CS1  256 ± 9  349 ± 9